[R]COC(=O)OC with phosphaethene: computed barriers against R (electronic energies, gas phase; relative to separate molecules; lowest routes found; machine-learned potential, ±3 kJ/mol)

R = formyl: C=P.COC(=O)OCC=O → COC(=O)CPOCC=O

barrier, reaction energy (kJ/mol)
methyl: 167, -123
allyl: 169, -121
formyl: 170, -125
dimethylphosphino: 170, -119
bromo: 171, -137
fluoro: 172, -140
difluoromethyl: 175, -126
cyanomethyl: 175, -126